Calculated barriers (gas phase, electronic energies; relative to separate molecules; closed-shell steps only)

**C=C(CCN)C(=O)NC**
1. C=C(CCN)/C(O)=N\C; activation energy 194 ± 3 kJ/mol
2. C=C(C)C(=O)NC.C=N; activation energy 207 ± 3 kJ/mol
3. CNC(=O)C1CCNC1; activation energy 247 ± 3 kJ/mol
4. CNC1(O)C/C1=C/CN; activation energy 289 ± 3 kJ/mol
5. C=CCCN.CN=C=O; activation energy 335 ± 3 kJ/mol

* * *

**COC(C)/C(CN)=C(\Br)CS**
1. C/C=C(/CN)C(Br)CS.C=O; activation energy 244 ± 3 kJ/mol
2. CO[C@H](C)[C@@H](CN)[C@]1(Br)CS1; activation energy 255 ± 9 kJ/mol
3. C=S.COC(C)/C(=C\Br)CN; activation energy 362 ± 3 kJ/mol

* * *

**C=CO[C@H](C)[C@@H](Cl)C(=C)OC**
1. C=C(OC)/C(Cl)=C/C.CC=O; activation energy 200 ± 3 kJ/mol
2. C=C(OC)[C@H]1CC=[O+][C@@H]1C.[Cl-]; activation energy 210 ± 3 kJ/mol
3. C=CC(Cl)C(=C)OC.CC=O; activation energy 218 ± 3 kJ/mol
4. COC1=C(Cl)C(C)OCCC1; activation energy 250 ± 3 kJ/mol
5. C=C1O[C@H](C)[C@@H](Cl)[C@]1(C)OC; activation energy 356 ± 3 kJ/mol

* * *

**Br[C@@]12C[Si@@H]1C2.F/C(S)=C1/CN1**
1. C=C(Br)C[Si@H]1[C@](F)(S)[C@]12CN2; activation energy 4 ± 3 kJ/mol

* * *

**CCC(=O)CC(C)NC**
1. CC[C@]1(O)C[C@H](C)N1C; activation energy 203 ± 3 kJ/mol
2. C=C(C)NC.CCC=O; activation energy 255 ± 3 kJ/mol
3. CC/C(O)=C\C(C)NC; activation energy 296 ± 3 kJ/mol
4. C=C.CNC(C)CC=O; activation energy 365 ± 3 kJ/mol
5. CC=C=O.CNC(C)C; activation energy 398 ± 3 kJ/mol
6. C/C=N/C.CCC(C)=O; activation energy 407 ± 3 kJ/mol
7. C.CCC(=O)C/C=N/C; activation energy 434 ± 3 kJ/mol

* * *

**C=N[C@H]1OB1[C@H](C)CN**
1. CC(CN)B1CN=CO1; activation energy 210 ± 3 kJ/mol
2. CC1CNC[NH+]=C[B-]1=O; activation energy 222 ± 3 kJ/mol
3. C=NC(=O)[BH-]1[NH2+]CC1C; activation energy 247 ± 3 kJ/mol
4. C=NC(=O)BC(C)CN; activation energy 247 ± 3 kJ/mol

* * *

**COC1(C(C)=O)C=NO1**
1. CO/C(=C/N=O)C(C)=O; activation energy 103 ± 3 kJ/mol
2. C#N.COC(=O)C(C)=O; activation energy 153 ± 9 kJ/mol
3. C=O.CC(=O)C1=CNO1; activation energy 256 ± 3 kJ/mol
4. C=C=O.COC1=CNO1; activation energy 278 ± 3 kJ/mol

* * *

**CC/C(Br)=N\O.O/C=C\C1=CC1**
1. CCC(Br)(N=O)C1(/C=C\O)CC1; activation energy 106 ± 4 kJ/mol
2. CC[C@]1(Br)[C@H](O)C=C2C[C@H]2N1O; activation energy 134 ± 4 kJ/mol
3. C/C=C(/Br)N(O)C1(/C=C\O)CC1; activation energy 141 ± 4 kJ/mol